Computed reactions, easiest found (gas phase, electronic energies; products apart; ±0.02 eV)

reactant: CC1N=C(S)OCO1
product: CC1NC(=S)OCO1
barrier: 1.27 eV
reaction energy: -0.25 eV

reactant: CC1N=C(S)OCO1
product: C/C=N/C(=O)S.C=O
barrier: 1.30 eV
reaction energy: 0.78 eV

reactant: CC1N=C(S)OCO1
product: CC(N=C=S)OCO
barrier: 1.92 eV
reaction energy: -0.03 eV


reactant: CC(=O)N(C)C#[NH+]
product: C/[O+]=C(/C)N=C=N
barrier: 2.20 eV
reaction energy: -0.12 eV

reactant: CC(=O)N(C)C#[NH+]
product: C/[N+](C=N)=C1/CO1
barrier: 2.43 eV
reaction energy: 1.15 eV

reactant: CC(=O)N(C)C#[NH+]
product: C=C(O)N(C)C#[NH+]
barrier: 3.34 eV
reaction energy: 0.59 eV

reactant: CC(=O)N(C)C#[NH+]
product: CC(=O)[NH+](C)C#N
barrier: 3.79 eV
reaction energy: 0.83 eV


reactant: N=C(Br)C1(O)CO1
product: Br.N#CC(=O)CO
barrier: 1.85 eV
reaction energy: -0.28 eV

reactant: N=C(Br)C1(O)CO1
product: N=C(Br)C(=O)CO
barrier: 1.90 eV
reaction energy: -0.75 eV

reactant: N=C(Br)C1(O)CO1
product: N=C1OCC1(O)Br
barrier: 2.58 eV
reaction energy: -0.29 eV


reactant: N/C(O)=C/CS
product: C=CC(N)=O.S
barrier: 0.96 eV
reaction energy: -0.01 eV

reactant: N/C(O)=C/CS
product: N.O=C=CCS
barrier: 1.76 eV
reaction energy: 0.78 eV

reactant: N/C(O)=C/CS
product: C=CC(=N)O.S
barrier: 1.86 eV
reaction energy: 0.44 eV

reactant: N/C(O)=C/CS
product: NC(=O)CCS
barrier: 2.02 eV
reaction energy: -0.96 eV

reactant: N/C(O)=C/CS
product: NC(=O)/C=C/S.[H][H]
barrier: 2.41 eV
reaction energy: 0.54 eV


reactant: C1OCC2=C1N2
product: N=C1C=COC1
barrier: 0.17 eV
reaction energy: -3.89 eV


reactant: OC(O)=CCP
product: C=CC(=O)O.P
barrier: 1.75 eV
reaction energy: -0.01 eV

reactant: OC(O)=CCP
product: O.O=C=CCP
barrier: 2.01 eV
reaction energy: 0.57 eV

reactant: OC(O)=CCP
product: O=C(O)CCP
barrier: 2.16 eV
reaction energy: -1.10 eV

reactant: OC(O)=CCP
product: O=C(O)/C=C\P.[H][H]
barrier: 2.49 eV
reaction energy: 0.41 eV